Lowest calculated barriers found (electronic energies, gas phase; relative to separate molecules; machine-learned potential, ±0.8 kcal/mol)

**CC(=S)P1CC1.C[C@H](N)[C@H](C)S**

| product | reaction energy (kcal/mol) | barrier (kcal/mol) |
|---|---|---|
| C[C@H](S)[C@H](C)NS[C@@H](C)P1CC1 | -10.6 | 47.9 |